Isomers by computed energy, eV (gas phase, electronic energies; best shapes found; from a machine-learned potential)

C=C1C=NN1F < FCC1=C2NN12 < C=C(C#[NH+])[N-]F < C=C1[C]NN1F
0.00, 0.78 ± 0.02, 0.78 ± 0.09, 1.54 ± 0.02

C=CB1CCC1C < C=CBC/C=C/C < C=CBC(C)C=C < C=CBCCC=C < C[C@H]1CCB2C[C@@H]21
0.00, 0.03 ± 0.02, 0.15 ± 0.02, 0.17 ± 0.02, 0.45 ± 0.02